Loss of hydrogen fluoride: 4 computed examples (gas phase, electronic energies; products apart; closed-shell steps only; machine-learned potential, ±0.6 kcal/mol)

reaction energy, barrier in kcal/mol
OC1(F)OCSC1=S → F.O=C1OCSC1=S: 5.1, 38.9
NC(F)N1CC(=S)N1 → F.N=CN1CC(=S)N1: 14.4, 40.8
C[C@H](O)[C@](C)(F)S → CC(=S)C(C)O.F: 11.3, 47.0
FC(F)C1C[NH+]1[B-](F)(F)F → F.F/C=C1\C[NH+]1[B-](F)(F)F: 36.6, 85.1